Loss of hydrogen bromide, calculated (gas phase, no zero-point energy; products apart; closed-shell steps only; from a machine-learned potential)

barrier, reaction energy in kcal/mol
CCC(=C=C(O)Br)C1CN1 | Br.CCC(=C=C=O)C1CN1 | 30.1 ± 0.7 | 5.3 ± 0.7
C=N[C@@H](O)O[C@@H](C)Br | Br.C=COC(O)N=C | 32.8 ± 0.6 | 26.2 ± 0.6
N#C[C@@](N)(O)[C@@]1(Br)CN1 | Br.N#CC(N)(O)C1=NC1 | 46.3 ± 0.7 | 29.9 ± 0.6
C[C@@H]1C(=O)C[C@]1(C)Br | Br.CC1=CC(=O)C1C | 50.6 ± 0.6 | 19.5 ± 0.6
CCC(Br)CN(C)O | Br.C/C=C\CN(C)O | 54.9 ± 0.6 | 22.8 ± 0.6
CCC(C=S)CBr | Br.C=C(C=S)CC | 55.0 ± 0.5 | 13.9 ± 0.5
C[C@@H]1/C(=C/O)[C@H](F)[C@]1(C)Br | Br.C=C1[C@@H](F)/C(=C\O)[C@H]1C | 58.3 ± 0.7 | 23.9 ± 0.7
C[C@@H]1NC(=N)[C@@]1(C)Br | Br.CC1=C(C)C(=N)N1 | 60.1 ± 2.1 | 26.5 ± 0.6
C=C1CC1Br | Br.C=C1C=C1 | 66.5 ± 2.0 | 36.0 ± 0.4